Partners for N=CCCO: lowest computed barriers found (gas phase, electronic energies; reactants and products apart; closed-shell steps only; ±2 kJ/mol)

- nitric acid → NC(CCO)O[N+](=O)[O-] (barrier 8 kJ/mol, reaction energy -68 kJ/mol)
- formonitrile oxide → OCCC1NC=NO1 (barrier 65 kJ/mol, reaction energy -168 kJ/mol)
- vinyl alcohol → NC(CC=O)CCO (barrier 71 kJ/mol, reaction energy -107 kJ/mol)
- nitrone → CN1CC(CCO)NO1 (barrier 97 kJ/mol, reaction energy 24 kJ/mol)
- isoprene → CC1=CCNC(CCO)C1 (barrier 139 kJ/mol, reaction energy -120 kJ/mol)
- methanol → COC(N)CCO (barrier 161 kJ/mol, reaction energy -69 kJ/mol)
- hydrazine → NNC(N)CCO (barrier 165 kJ/mol, reaction energy -72 kJ/mol)
- dimethylamine → CN(C)C(N)CCO (barrier 166 kJ/mol, reaction energy -66 kJ/mol)
- silane → N=CCCO[SiH3].[H][H] (barrier 174 kJ/mol, reaction energy -58 kJ/mol)
- hydroxylamine → NC(CCO)NO (barrier 177 kJ/mol, reaction energy -70 kJ/mol)
- hydrogen cyanide → N=CN/C=C/CO (barrier 185 kJ/mol, reaction energy -46 kJ/mol)
- cyclopentadiene → OCCCNC1C=CC=C1 (barrier 189 kJ/mol, reaction energy -25 kJ/mol)
- methyl vinyl ether → COC(C)/N=C\CCO (barrier 240 kJ/mol, reaction energy -65 kJ/mol)